[R]C=CC=O with methanethiol (addition): calculated barriers for 6 substituents R (gas phase, no zero-point energy; relative to separate molecules; lowest routes found; machine-learned potential, ±0.5 kcal/mol)

R = methoxymethyl: COC/C=C\C=O.CS → COC/C=C\C(O)SC

| R | barrier (kcal/mol) | reaction energy (kcal/mol) |
|---|---|---|
| amino | 32.8 | -4.1 |
| mercapto | 33.0 | -9.2 |
| chloro | 33.7 | -13.0 |
| bromo | 34.3 | -13.2 |
| H | 34.3 | -12.4 |
| methoxymethyl | 35.8 | -11.3 |